Calculated start, saddle point and product (gas phase, no zero-point energy; ±3 kJ/mol)

C/C=C/C(=C\OS)CC → CC/C(C=O)=C/C(C)S ([1,5] shift of a group)

21
reactant, positions in Å
C -1.91 -2.85 0.26
C -1.36 -1.53 -0.17
C -0.41 -0.87 0.51
C 0.20 0.42 0.18
C 0.31 0.93 -1.05
O -0.22 0.28 -2.15
S 0.56 0.60 -3.58
C 0.76 1.18 1.36
C 1.47 2.48 1.06
H -1.44 -3.19 1.18
H -1.76 -3.60 -0.52
H -2.99 -2.78 0.42
H -1.76 -1.09 -1.08
H -0.04 -1.33 1.43
H 0.78 1.87 -1.27
H 1.63 -0.20 -3.40
H 1.44 0.51 1.89
H -0.07 1.37 2.06
H 2.32 2.32 0.39
H 0.81 3.21 0.59
H 1.85 2.92 1.98

21
transition state, 105 kJ/mol above the reactant
C -1.39 -2.88 -0.22
C -1.14 -1.42 -0.43
C -0.36 -0.68 0.41
C 0.04 0.67 0.25
C -0.09 1.33 -0.99
O -0.71 0.86 -1.97
S 0.33 -0.95 -3.10
C 0.73 1.33 1.42
C 1.41 2.66 1.15
H -0.86 -3.26 0.65
H -1.08 -3.44 -1.10
H -2.46 -3.06 -0.09
H -1.65 -0.94 -1.25
H 0.03 -1.19 1.29
H 0.43 2.29 -1.12
H 0.78 -1.75 -2.12
H 1.46 0.62 1.82
H -0.02 1.45 2.21
H 2.18 2.57 0.39
H 0.70 3.42 0.82
H 1.88 3.02 2.07

21
product, -117 kJ/mol relative to the reactant
C -1.15 -2.67 -0.60
C -0.46 -1.41 -1.09
C 0.02 -0.58 0.05
C -0.20 0.73 0.29
C -1.02 1.60 -0.59
O -1.40 1.34 -1.71
S 0.95 -1.79 -2.18
C 0.38 1.43 1.49
C 1.51 2.38 1.09
H -0.48 -3.27 0.01
H -1.47 -3.28 -1.44
H -2.03 -2.42 0.00
H -1.12 -0.83 -1.73
H 0.62 -1.12 0.78
H -1.28 2.57 -0.14
H 1.59 -2.59 -1.31
H 0.76 0.68 2.19
H -0.40 1.98 2.00
H 2.31 1.84 0.61
H 1.15 3.14 0.39
H 1.91 2.90 1.96

Bond lengths, start to saddle to product (Å; atoms in order): O6-S7 1.66, 2.36, 3.94; C2-S7 4.46, 3.08, 1.83


CNC(O)C(N)=C(C)C → CC(C)=C(N)C=O.CN (loss of methylamine)

23
reactant, positions in Å
C -1.40 -2.59 0.34
N -0.77 -1.37 0.84
C 0.51 -1.10 0.23
O 1.49 -1.86 0.92
C 0.81 0.39 0.28
N 1.79 0.78 1.20
C 0.19 1.27 -0.54
C 0.51 2.73 -0.47
C -0.85 0.87 -1.54
H -0.74 -3.43 0.53
H -2.33 -2.76 0.87
H -1.61 -2.55 -0.74
H -1.38 -0.57 0.72
H 0.56 -1.45 -0.80
H 1.10 -2.04 1.78
H 1.58 1.61 1.73
H 2.12 0.02 1.77
H 0.41 3.19 -1.45
H 1.53 2.90 -0.12
H -0.17 3.27 0.21
H -0.59 1.25 -2.53
H -1.83 1.30 -1.29
H -0.98 -0.21 -1.62

23
transition state, 145 kJ/mol above the reactant
C -1.48 -2.46 0.34
N -0.63 -1.46 1.00
C 0.71 -1.11 0.32
O 1.50 -1.75 1.22
C 0.90 0.40 0.26
N 1.84 0.85 1.18
C 0.25 1.21 -0.60
C 0.51 2.69 -0.62
C -0.77 0.71 -1.59
H -0.84 -3.30 0.05
H -2.24 -2.81 1.03
H -1.95 -2.04 -0.55
H -1.15 -0.64 1.30
H 0.69 -1.54 -0.69
H 0.23 -1.89 1.72
H 1.65 1.72 1.64
H 2.12 0.09 1.79
H 0.42 3.08 -1.63
H 1.51 2.91 -0.26
H -0.20 3.24 0.00
H -0.51 1.04 -2.60
H -1.76 1.11 -1.38
H -0.84 -0.37 -1.61

23
product, 7 kJ/mol relative to the reactant
C -1.58 -4.08 -0.10
N -1.69 -2.76 0.52
C 0.39 -0.33 0.67
O 0.74 -1.10 1.55
C 1.00 0.99 0.50
N 2.07 1.24 1.36
C 0.60 1.87 -0.46
C 1.31 3.18 -0.59
C -0.55 1.65 -1.40
H -0.69 -4.10 -0.72
H -1.51 -4.91 0.61
H -2.44 -4.25 -0.74
H -2.52 -2.71 1.10
H -0.41 -0.63 -0.02
H -0.90 -2.58 1.13
H 2.11 2.18 1.71
H 2.10 0.56 2.10
H 1.15 3.60 -1.58
H 2.38 3.06 -0.43
H 0.94 3.91 0.13
H -0.19 1.69 -2.43
H -1.27 2.46 -1.29
H -1.08 0.71 -1.26

Bond lengths, start to saddle to product (Å; atoms in order): N2-C3 1.45, 1.55, 3.20; O4-H15 0.96, 1.37, 2.25; N2-H15 2.20, 1.20, 1.01


CC(=S)C(F)NN → C/C(S)=C/F.N=N

14
reactant, positions in Å
C -1.83 0.40 0.21
C -0.51 0.03 0.83
S 0.04 0.67 2.21
C 0.29 -0.95 -0.00
F 1.14 -1.67 0.79
N 1.06 -0.33 -1.05
N 1.93 0.73 -0.68
H -2.49 -0.47 0.21
H -2.30 1.21 0.76
H -1.69 0.70 -0.83
H -0.40 -1.65 -0.50
H 0.49 -0.05 -1.82
H 1.52 1.32 0.03
H 2.75 0.30 -0.28

14
transition state, 142 kJ/mol above the reactant
C -1.87 0.34 0.11
C -0.53 -0.04 0.68
S 0.38 1.10 1.59
C -0.00 -1.24 0.35
F 1.15 -1.67 0.87
N 1.24 -0.04 -1.32
N 2.03 0.63 -0.59
H -2.27 -0.45 -0.52
H -2.58 0.53 0.91
H -1.78 1.26 -0.48
H -0.49 -1.98 -0.26
H 0.47 0.58 -1.58
H 1.47 1.20 0.36
H 2.78 0.02 -0.25

14
product, 69 kJ/mol relative to the reactant
C -2.38 0.18 0.33
C -0.92 -0.09 0.51
S 0.06 1.32 0.88
C -0.43 -1.32 0.39
F 0.88 -1.59 0.56
N 2.38 0.70 -1.72
N 3.01 0.54 -0.66
H -2.91 -0.73 0.07
H -2.81 0.59 1.25
H -2.54 0.91 -0.46
H -1.02 -2.20 0.16
H 1.44 1.02 -1.44
H 1.26 0.70 0.91
H 3.96 0.21 -0.92

Bond lengths, start to saddle to product (Å; atoms in order): C4-N6 1.44, 2.40, 4.05; N7-H13 1.02, 1.24, 2.36; S3-H13 2.71, 1.65, 1.34